Computed reactions, easiest found (gas phase, no zero-point energy; products apart; closed-shell steps only)

# O=C1NC(=O)C(c2ccc(Cl)cc2)N1
- O=C1N=C(O)C(c2ccc(Cl)cc2)N1: activation energy 57.3 ± 1.0 kcal/mol, energy change +15.8 ± 1.0 kcal/mol
- NC(=O)C(N=C=O)c1ccc(Cl)cc1: activation energy 81.6 ± 1.0 kcal/mol, energy change +16.3 ± 1.0 kcal/mol
- O=C=NC(=O)N/C=C1/C=CC(Cl)=CC1: activation energy 83.0 ± 1.0 kcal/mol, energy change +39.7 ± 1.0 kcal/mol
- NC(C(=O)N=C=O)c1ccc(Cl)cc1: activation energy 88.3 ± 1.0 kcal/mol, energy change +25.5 ± 1.0 kcal/mol
- O=C=NC(=O)NCc1ccc(Cl)cc1: activation energy 107.7 ± 1.0 kcal/mol, energy change +14.5 ± 1.0 kcal/mol

---

# ClC1=NCO[C]1
- C=NC(Cl)=C=O: activation energy 11.5 ± 0.4 kcal/mol, energy change -24.7 ± 0.4 kcal/mol
- ClC1=N[C@@H]2O[C@H]12: activation energy 68.0 ± 0.4 kcal/mol, energy change +10.3 ± 0.4 kcal/mol
- ClC1=C=NCO1: activation energy 81.8 ± 2.0 kcal/mol, energy change +22.6 ± 0.4 kcal/mol

---

# O=CCNC(=O)CCO
- O=C(CCO)N/C=C\O: activation energy 37.3 ± 0.6 kcal/mol, energy change +3.5 ± 0.6 kcal/mol
- C=C(O)NCC=O.C=O: activation energy 47.0 ± 0.6 kcal/mol, energy change +44.8 ± 0.6 kcal/mol
- OCCC1=NCC(O)O1: activation energy 50.0 ± 0.6 kcal/mol, energy change +2.0 ± 0.6 kcal/mol
- O=CC/N=C(/O)CCO: activation energy 51.4 ± 0.7 kcal/mol, energy change +13.1 ± 0.6 kcal/mol
- O=CCNC1(O)CCO1: activation energy 53.6 ± 0.6 kcal/mol, energy change +26.3 ± 0.6 kcal/mol
- O=CCN/C(O)=C\CO: activation energy 65.7 ± 0.6 kcal/mol, energy change +24.4 ± 0.6 kcal/mol
- C=CC(=O)NCC=O.O: activation energy 68.8 ± 0.6 kcal/mol, energy change +11.7 ± 0.6 kcal/mol
- O=C(CCO)N/C=C/O: activation energy 71.5 ± 0.6 kcal/mol, energy change +8.7 ± 0.6 kcal/mol
- C=NC(=O)CCO.[C-]#[O+].[H][H]: activation energy 79.0 ± 0.6 kcal/mol, energy change +44.0 ± 0.6 kcal/mol
- CCO.O=C=NCC=O: activation energy 89.8 ± 0.6 kcal/mol, energy change +19.6 ± 0.6 kcal/mol
- C=O.CC(=O)NCC=O: activation energy 94.7 ± 0.6 kcal/mol, energy change +18.5 ± 0.6 kcal/mol